Easiest reactions found, calculated (gas phase, no zero-point energy; products apart; ±1.7 kJ/mol)

product, barrier, reaction energy (kJ/mol)

# C#CCC(O)(O)CC(C)=O
C=C=C.CC(=O)CC(=O)O	188	15
C#CCC(=O)CC(C)=O.O	191	52  (loss of water)
CC1(O)C=C=CC(O)(O)C1	264	95
C#CC/C(O)=C\C(C)=O.O	280	71  (loss of water)
C#CCC(O)(O)CC(=C)O	300	61  ([1,3] hydrogen shift)
C#CCC(O)(O)/C=C(\C)O	300	68  ([1,3] hydrogen shift)